Computed reactions, easiest found (gas phase, electronic energies; reactants and products apart; closed-shell steps only)

**C=CCC(NN)C(C)C**
  C=CC.CC(C)/C=N/N   energy change +10.0 ± 0.6 kcal/mol   barrier 45.0 ± 0.6 kcal/mol
  CC(C)[C@@H]1C[C@H](C)N1N   energy change -2.6 ± 0.6 kcal/mol   barrier 67.5 ± 0.6 kcal/mol
  C=CC/C=N/N.CCC   energy change +11.6 ± 0.6 kcal/mol   barrier 103.8 ± 0.6 kcal/mol

* * *

**NC1(O)CN2CC2=N1**
  [C-]#[N+]C(N)(O)CN=C   energy change -21.6 ± 0.6 kcal/mol   barrier 12.2 ± 0.6 kcal/mol
  N.O=C1CN2CC2=N1   energy change +4.2 ± 0.6 kcal/mol   barrier 39.3 ± 0.6 kcal/mol
  N=C1CN2CC2=N1.O   energy change +10.8 ± 0.6 kcal/mol   barrier 52.0 ± 0.6 kcal/mol
  N=C1CN1CC(N)=O   energy change -32.0 ± 0.6 kcal/mol   barrier 56.5 ± 0.6 kcal/mol

* * *

**C=C1CCCC(S)C1=O**
  C=C1CCC[C@@H]2S[C@]12O   energy change +8.3 ± 0.6 kcal/mol   barrier 33.5 ± 0.6 kcal/mol
  CC(=C=O)CCCC=S   energy change +24.5 ± 0.6 kcal/mol   barrier 46.5 ± 0.6 kcal/mol
  C[C@@]12CCC[C@@H](S1)C2=O   energy change -3.4 ± 0.6 kcal/mol   barrier 58.8 ± 0.6 kcal/mol
  C=C1CCCC(S)=C1O   energy change +0.7 ± 0.6 kcal/mol   barrier 68.3 ± 0.6 kcal/mol
  C=C(C=O)CCCC=S   energy change +21.2 ± 0.6 kcal/mol   barrier 78.3 ± 2.1 kcal/mol
  O=C1[C@@H]2CCC[C@@H]1SC2   energy change +55.1 ± 0.6 kcal/mol   barrier 89.9 ± 0.6 kcal/mol
  O=C1[C@@H]2CCC[C@H]1SC2   energy change -15.2 ± 0.6 kcal/mol   barrier 94.1 ± 0.7 kcal/mol
  C=C(CCC)C(=O)C=S   energy change +21.6 ± 0.6 kcal/mol   barrier 107.0 ± 0.7 kcal/mol

* * *

**COC(=N)C=O**
  CNC(=O)C=O   energy change -17.8 ± 0.4 kcal/mol   barrier 58.2 ± 0.4 kcal/mol
  COC1=NC1O   energy change +33.5 ± 0.4 kcal/mol   barrier 58.8 ± 2.0 kcal/mol
  CO[C]N.[C-]#[O+]   energy change +27.4 ± 0.4 kcal/mol   barrier 64.9 ± 0.4 kcal/mol
  CO.N#CC=O   energy change +20.9 ± 0.4 kcal/mol   barrier 67.6 ± 0.4 kcal/mol
  COC#N.[C-]#[O+].[H][H]   energy change +37.4 ± 0.4 kcal/mol   barrier 78.4 ± 0.4 kcal/mol

* * *

**O=C1CCN(O)C1=O**
  O.O=C1CC=NC1=O   energy change -13.1 ± 0.6 kcal/mol   barrier 73.6 ± 0.6 kcal/mol
  O=CC(=O)C/C=N/O   energy change +19.1 ± 0.6 kcal/mol   barrier 74.9 ± 0.6 kcal/mol
  O=C1C(O)=CCN1O   energy change +2.6 ± 0.6 kcal/mol   barrier 75.6 ± 0.6 kcal/mol
  C=CN(O)C(=O)C=O   energy change +20.1 ± 0.6 kcal/mol   barrier 80.0 ± 0.6 kcal/mol
  O=C=CCN(O)C=O   energy change +20.4 ± 0.6 kcal/mol   barrier 82.9 ± 0.6 kcal/mol

* * *

**C=CC1C=C1.F[C@H]1C2=C1[C@H]2Cl**
  C=CC1=C[C@@H]1[C@]12[C@H]([C@H]1F)[C@H]2Cl   energy change -85.7 ± 0.8 kcal/mol   barrier 0.5 ± 0.8 kcal/mol

* * *

**NN(C=O)[SiH2]N1CC1**
  N/N=C/O[SiH2]N1CC1   energy change +2.8 ± 0.6 kcal/mol   barrier 14.2 ± 0.6 kcal/mol
  [NH3+]N(C=O)[SiH-]N1CC1   energy change +52.1 ± 0.6 kcal/mol   barrier 58.3 ± 0.6 kcal/mol
  CC/N=[SiH]/N(N)C=O   energy change +5.1 ± 0.6 kcal/mol   barrier 64.9 ± 2.1 kcal/mol
  C1=NC1.N/N=C/O[SiH3]   energy change +55.4 ± 0.6 kcal/mol   barrier 79.0 ± 0.6 kcal/mol
  NN1[SiH2]N2C[C@@H]2[C@H]1O   energy change +19.1 ± 0.6 kcal/mol   barrier 88.9 ± 0.6 kcal/mol

* * *

**CC1(C(=N)C=O)CC1**
  CC1(C2=NC2O)CC1   energy change +23.4 ± 0.6 kcal/mol   barrier 57.2 ± 2.1 kcal/mol
  CC1([C]N)CC1.[C-]#[O+]   energy change +33.2 ± 0.6 kcal/mol   barrier 59.3 ± 0.7 kcal/mol
  CC1(C#N)CC1.[C-]#[O+].[H][H]   energy change +16.9 ± 0.6 kcal/mol   barrier 63.5 ± 0.6 kcal/mol
  CC(=C=N)CCC=O   energy change +1.9 ± 0.6 kcal/mol   barrier 71.7 ± 0.6 kcal/mol
  CC1CC1.N=C=C=O   energy change +54.1 ± 0.6 kcal/mol   barrier 96.4 ± 0.7 kcal/mol

* * *

**C1PC2CN=C(S1)S2**
  C=PC1CNC(=S)S1   energy change -22.1 ± 0.6 kcal/mol   barrier 26.6 ± 0.6 kcal/mol
  [S-]CPC1CN=C=[S+]1   energy change +48.4 ± 2.1 kcal/mol   barrier 54.0 ± 2.1 kcal/mol

* * *

**C=C1CCN=N1**
  C=C1CC1.N#N   energy change -14.0 ± 0.4 kcal/mol   barrier 52.2 ± 0.4 kcal/mol
  C=C.C=C=[N+]=[N-]   energy change +55.3 ± 0.4 kcal/mol   barrier 60.2 ± 0.4 kcal/mol
  C=C1CC=[NH+][N-]1   energy change +17.1 ± 0.4 kcal/mol   barrier 63.8 ± 0.4 kcal/mol
  CC1=NN=CC1   energy change -9.9 ± 0.4 kcal/mol   barrier 74.2 ± 0.5 kcal/mol
  C=NN=C1CC1   energy change +35.5 ± 0.5 kcal/mol   barrier 76.8 ± 2.0 kcal/mol

* * *

**C=C(C)[SiH2]C[C@@H](O)[C@H]1CO1**
  C=C(C)[SiH2]CC(O)CC=O   energy change -23.5 ± 0.7 kcal/mol   barrier 58.2 ± 2.1 kcal/mol
  C=C(C)[SiH2]C.O=CC1CO1   energy change +14.4 ± 0.7 kcal/mol   barrier 90.7 ± 0.7 kcal/mol

* * *

**C=COC(/C=C\[SiH3])CC**
  CC/C=C/C([SiH3])CC=O   energy change -14.2 ± 0.6 kcal/mol   barrier 30.8 ± 0.6 kcal/mol
  C/C=C\C=C/[SiH3].CC=O   energy change +4.2 ± 0.6 kcal/mol   barrier 46.9 ± 0.6 kcal/mol
  C=C=O.CC/C=C/C[SiH3]   energy change +5.5 ± 0.6 kcal/mol   barrier 49.7 ± 0.6 kcal/mol
  C=C.C=CO/C=C/C[SiH3]   energy change +27.4 ± 0.6 kcal/mol   barrier 61.0 ± 0.6 kcal/mol
  CCC1C=C[SiH2]CCO1   energy change -23.6 ± 0.6 kcal/mol   barrier 69.4 ± 0.6 kcal/mol
  C=CO.CC/C=C/C=[SiH2]   energy change +30.3 ± 0.6 kcal/mol   barrier 70.7 ± 0.7 kcal/mol
  C=CO/C=C/C=[SiH2].CC   energy change +38.5 ± 0.6 kcal/mol   barrier 80.9 ± 2.1 kcal/mol